Lowest calculated barriers found (gas phase, no zero-point energy; reactants and products apart; closed-shell steps only; machine-learned potential)

reaction, barrier, reaction energy (kcal/mol)
CC(C#N)CO.CC(Cl)=C=O >> C[C@H](C#N)COC(=O)[C@H](C)Cl  39.3 ± 0.8  -44.5 ± 0.8
CC(C#N)CO.CC(Cl)=C=O >> C=C(Cl)C(=O)/N=C/C(C)CO  40.7 ± 0.8  -17.4 ± 0.8
CC(C#N)CO.CC(Cl)=C=O >> C[C@](Cl)(C=O)[C@@](C)(C#N)CO  52.4 ± 2.1  -27.3 ± 0.8
CC(C#N)CO.CC(Cl)=C=O >> C[C@H](C#N)[C@H](O)[C@](C)(Cl)[C]O  78.2 ± 0.8  15.9 ± 0.8
C=C1CC(=O)C(O)(N=O)C1=C >> C=C1CC(=O)C(=O)C1(C)N=O  51.2 ± 2.3  -3.1 ± 0.8
C=C1CC(=O)C(O)(N=O)C1=C >> C=C(C=C=O)/C(C)=C(/O)N=O  83.2 ± 2.1  8.6 ± 0.8
C=C1CC(=O)C(O)(N=O)C1=C >> C=C1CC(=O)C(=O)C1=C.N=O  89.4 ± 2.1  21.8 ± 0.8
C[C@H]1C[C@](C)(F)[C@@H](N)O1 >> C[C@H](O)C[C@](C)(F)C=N  52.9 ± 0.6  11.8 ± 0.6
C[C@H]1C[C@](C)(F)[C@@H](N)O1 >> C=C1C[C@H](C)O[C@@H]1N.F  61.0 ± 0.6  17.1 ± 0.6
C[C@H]1C[C@](C)(F)[C@@H](N)O1 >> CC1=C[C@H](C)O[C@@H]1N.F  63.4 ± 0.6  13.5 ± 0.6
C[C@H]1C[C@](C)(F)[C@@H](N)O1 >> CC1=C(N)OC(C)C1.F  65.8 ± 0.6  12.0 ± 0.6
C[C@H]1C[C@](C)(F)[C@@H](N)O1 >> C/C=C/[C@](C)(F)[C@@H](N)O  80.8 ± 0.6  10.6 ± 0.7
C[C@H]1C[C@](C)(F)[C@@H](N)O1 >> CCCC(C)(F)C(N)=O  87.6 ± 2.1  -17.6 ± 0.6
C[C@H]1C[C@](C)(F)[C@@H](N)O1 >> C/C=C\[C@](C)(F)[C@@H](N)O  90.8 ± 0.6  13.1 ± 0.6
O=C1O[C@H]2C[C@@]12Cl >> O=C=C(Cl)CC=O  23.8 ± 0.5  -7.2 ± 0.5
O=C1O[C@H]2C[C@@]12Cl >> C=C(C=O)C(=O)Cl  48.4 ± 0.5  -24.5 ± 0.5
O=C1O[C@H]2C[C@@]12Cl >> ClC1=CC1.O=C=O  54.2 ± 0.5  1.2 ± 0.5
CC(C)[SiH](C)C(C)C >> C=[Si](C(C)C)C(C)C.[H][H]  88.1 ± 0.6  56.6 ± 0.6
CC(C)[SiH](C)C(C)C >> C.C=C[SiH](C)C(C)C  89.9 ± 2.1  20.0 ± 0.6
CC(C)[SiH](C)C(C)C >> CC(C)[Si@]1(C)C[C@H]1C.[H][H]  90.7 ± 0.6  44.1 ± 0.6
CC(C)[SiH](C)C(C)C >> C=CC.C[SiH2]C(C)C  93.8 ± 0.6  30.0 ± 0.6
CC(C)[SiH](C)C(C)C >> C.CC(C)=[SiH]C(C)C  97.2 ± 0.6  48.6 ± 0.6
CC(C)[SiH](C)C(C)C >> CCC.C[SiH]=C(C)C  97.7 ± 0.6  47.1 ± 0.6
CC(C)[SiH](C)C(C)C >> CC[Si](C)(C)C(C)C  105.0 ± 2.1  -11.3 ± 0.6
COCC(F)(Br)C(C)(C)N >> COC(F)(CBr)C(C)(C)N  53.7 ± 0.8  -4.5 ± 0.7
COCC(F)(Br)C(C)(C)N >> CO/C=C(/Br)C(C)(C)N.F  64.6 ± 0.7  16.0 ± 0.7
COCC(F)(Br)C(C)(C)N >> CO/C=C(\Br)C(C)(C)N.F  71.2 ± 0.7  13.1 ± 0.7
COCC(F)(Br)C(C)(C)N >> CC(C)=N.COCC(F)Br  71.4 ± 0.7  20.8 ± 0.7
COCC(F)(Br)C(C)(C)N >> C=C(C)C(F)(Br)COC.N  72.3 ± 0.7  19.1 ± 0.7
CC(=S)C1BNC1 >> B=N.C=CC(C)=S  43.9 ± 0.5  21.6 ± 0.5
CC(=S)C1BNC1 >> C=[NH+]/[BH-]=C\C(C)=S  44.2 ± 0.5  13.3 ± 0.5
CC(=S)C1BNC1 >> B=NC/C=C(/C)S  52.5 ± 0.5  8.4 ± 0.5
CC(=S)C1BNC1 >> C=C(S)C1BNC1  60.6 ± 0.5  7.3 ± 0.5
CC(=S)C1BNC1 >> CC(=S)C1[BH2-][NH+]=C1  63.5 ± 0.5  21.8 ± 0.5
CN[C@]1(O)NO[C@@]2(Cl)O[C@@H]12 >> CN[C@]1(O)NO[C@@H](Cl)C1=O  37.7 ± 0.7  -20.2 ± 0.7
CN[C@]1(O)NO[C@@]2(Cl)O[C@@H]12 >> CN[C@]1(O)NOC(=O)[C@@H]1Cl  46.0 ± 0.8  -37.2 ± 0.7
CN[C@]1(O)NO[C@@]2(Cl)O[C@@H]12 >> CNC1=NO[C@@]2(Cl)O[C@@H]12.O  47.7 ± 0.7  1.9 ± 0.7
CN[C@]1(O)NO[C@@]2(Cl)O[C@@H]12 >> C/N=C1\NO[C@@]2(Cl)O[C@@H]12.O  53.7 ± 0.8  12.3 ± 0.8
CN[C@]1(O)NO[C@@]2(Cl)O[C@@H]12 >> C/N=C(\O)[C@@H]1O[C@]1(Cl)ON  54.4 ± 0.8  4.8 ± 0.7
C=C/N=C(/C)C(C)OC >> C/C=C(C)/N=C\COC  57.7 ± 0.7  4.4 ± 0.6
C=C/N=C(/C)C(C)OC >> C=CNC(=C)C(C)OC  63.4 ± 0.6  -0.8 ± 0.6
C=C/N=C(/C)C(C)OC >> C.C=C=N/C(C)=C\OC  88.2 ± 0.7  26.2 ± 0.6
NOCSC(=O)C1=NC1 >> O=C(NOCS)C1=NC1  35.1 ± 0.6  -3.3 ± 0.6
NOCSC(=O)C1=NC1 >> OC1(C2=NC2)NOCS1  36.9 ± 0.6  -0.7 ± 0.6
C[C@H](Br)[C@](C)(CSN)O[SiH3] >> C/C(Br)=C(/C)CSN.O[SiH3]  67.1 ± 0.7  12.7 ± 0.7
CSN=C=C1CCO1 >> C=S.N#CC1CCO1  22.7 ± 0.6  -8.5 ± 0.6